Computed activation energies (electronic energies, gas phase; relative to separate molecules; closed-shell steps only; from a machine-learned potential)

Reactions of C=C/C(NOC)=C1\C(O)N1C

| product | barrier (eV) |
|---|---|
| C=CC(=N)[C@@H]1[C@H](O)N1C.C=O | 1.32 ± 0.04 |
| C/N=C1\C(NOC)=CCC1O | 1.37 ± 0.04 |

Reactions of C[C@@H]1C[C@@H](Cl)CB(CCl)O1

| product | barrier (eV) |
|---|---|
| C=CCC(C)OB(Cl)CCl | 1.35 ± 0.03 |
| CC1CC=CB(CCl)O1.Cl | 2.24 ± 0.03 |
| CC1=[O+][BH-](CCl)CC(Cl)C1 | 2.35 ± 0.03 |
| CC1C=CCB(CCl)O1.Cl | 2.40 ± 0.03 |
| C=CCC(Cl)CB(O)CCl | 3.01 ± 0.03 |
| C/C=C/C(Cl)CB(O)CCl | 3.53 ± 0.03 |

Reactions of C=C1CC(=O)C(C)(P)O1

| product | barrier (eV) |
|---|---|
| CC(=O)CC(=O)C(C)=P | 1.90 ± 0.03 |
| C=C1C[C@@]2(O)P[C@@]2(C)O1 | 2.21 ± 0.03 |
| C=C(P)C(=O)CC(C)=O | 2.33 ± 0.03 |
| C=C(O)CC(=O)C(C)=P | 2.35 ± 0.03 |
| C=C(O)CC(=O)C(=C)P | 3.02 ± 0.03 |
| CPC1(C)O[C]CC1=O | 4.68 ± 0.03 |

Reactions of C=NSOC(O)CCC

| product | barrier (eV) |
|---|---|
| CCCC(=O)O.CN=S | 1.87 ± 0.03 |
| C=NSO.CCCC=O | 2.11 ± 0.03 |
| CCCC1OCNSO1 | 2.34 ± 0.03 |
| C=NSOC=O.CCC | 3.98 ± 0.03 |

Reactions of CC(S)C(=C=S)CSS

| product | barrier (eV) |
|---|---|
| CC(S)C1(C=S)CS1=S | 1.28 ± 0.03 |
| CC1S[SH+][C-]=C1CSS | 2.07 ± 0.03 |
| C[C@@H](S)[C@H]1CSSC1=S | 2.08 ± 0.03 |
| CC=S.SC#CCSS | 2.10 ± 0.03 |
| C[C@@H](S)[C@@H]1CSSC1=S | 2.13 ± 0.03 |
| C[C@@H]([S-])[C@@H](C#[S+])CSS | 2.15 ± 0.03 |
| C[C@@H]1SC(=S)[C@H]1CSS | 2.28 ± 0.03 |
| C[C@@H]1SC(=S)[C@@H]1CSS | 2.32 ± 0.03 |
| C=CC(=C=S)CSS.S | 2.66 ± 0.09 |

Reactions of C=C(SC#CC)C(O)=S

| product | barrier (eV) |
|---|---|
| C=C(SC#CC)C(=O)S | 1.25 ± 0.03 |
| C=C=C(O)SC(C)=C=S | 1.43 ± 0.03 |
| C=c1s/c(=C\C)oc1=S | 1.88 ± 0.03 |
| CC#CSC1(C)SC1=O | 2.02 ± 0.03 |
| CC1=C2SC(O)=C(C1)S2 | 3.99 ± 0.09 |

Reactions of NC1CC=C1CP

| product | barrier (eV) |
|---|---|
| C=C/C(=C/N)CP | 1.12 ± 0.02 |
| N[C@@H]1CC[C@@]12CP2 | 2.61 ± 0.09 |
| N=CC/C=C/CP | 2.92 ± 0.09 |
| PC[C@@]12CC[C@@H]1N2 | 3.51 ± 0.02 |
| C/C=C(\C=N)CP | 3.80 ± 0.02 |

Reactions of COC1(C)NC(C)=NS1

| product | barrier (eV) |
|---|---|
| CO.Cc1nsc(C)n1 | 1.92 ± 0.03 |
| C=C1NC(C)=NS1.CO | 2.41 ± 0.03 |
| CS/N=C(/C)NC(C)=O | 3.03 ± 0.03 |
| C.COc1nc(C)ns1 | 3.97 ± 0.03 |

Reactions of C1NOC12NS2.CC(=[NH2+])C[SiH2-]

| product | barrier (eV) |
|---|---|
| C=C(C)N.[SiH2-][O+]1NCC12NS2 | 0.62 ± 0.03 |
| CC(=N)C[SiH2]OC1(CN)NS1 | 0.71 ± 0.09 |

Reactions of CC#CC1=NCCC(C)(F)S1

| product | barrier (eV) |
|---|---|
| C=C=C=C1NCCC(C)(F)S1 | 2.44 ± 0.03 |
| C=C(C)F.C=NC(=S)C#CC | 2.50 ± 0.03 |
| C=C(F)CC/N=C(\S)C#CC | 2.98 ± 0.03 |
| CC#C/C(S)=N/C/C=C(\C)F | 3.18 ± 0.09 |
| CC=C=C1N=CCC(C)(F)S1 | 3.61 ± 0.04 |
| CC#C/C(C)=N/CCC(F)=S | 4.53 ± 0.03 |

Reactions of C=C(N)C(=O)OC#CC(O)=S

| product | barrier (eV) |
|---|---|
| [NH2+]=C1CC(=C=C(O)[S-])OC1=O | 1.15 ± 0.03 |
| NC(=C=O)CC(=C=O)C(O)=S | 1.17 ± 0.03 |
| C=C(N)C(=O)OC#CC(=O)S | 1.31 ± 0.03 |
| C#COC(=O)C(=C)N.O=C=S | 2.80 ± 0.03 |
| C=C(N)C(=O)O/C=C1\SC1=O | 3.00 ± 0.03 |
| CC(=N)C(=O)OC#CC(O)=S | 3.16 ± 0.03 |

Reactions of FS[C@@H]1OS[C@]2(Br)C[C@H]1O2

| product | barrier (eV) |
|---|---|
| FSC1O[S+]2OC1C[C-]2Br | 1.89 ± 0.03 |
| C=CC(OSC(=O)Br)SF | 2.23 ± 0.03 |
| F[C@@H]1SOS[C@]2(Br)C[C@H]1O2 | 2.39 ± 0.03 |
| F.S=C1OS[C@]2(Br)C[C@H]1O2 | 2.39 ± 0.03 |
| Br[C@@]12C[C@@H](O1)[S+]=COS2.[F-] | 2.44 ± 0.03 |
| OC1(Br)CC=C(SF)OS1 | 2.71 ± 0.03 |